[3+2] cycloaddition: 6 computed examples (electronic energies, gas phase; relative to the pair in contact; ±0.9 kcal/mol)

barrier, reaction energy in kcal/mol
[N-]=[N+]=NC(=O)Cc1ccc(F)cc1.[N-]=[N+]=[N-] → [N-]=N/N=C(\[O-])C[C@]12C=CC(F)=C[C@H]1N=[N+]=N2: 39.0, +28.2
CC(=O)N=[N+]=[N-].O=P([O-])(O)O → CC(=O)N1N=NOP1([O-])(O)O: 44.2, +33.1
[N-]=[N+]=NC(=O)Cc1ccncc1.[N-]=[N+]=[N-] → [N-]=N/N=C(\[O-])C[C@]12C=CN=C[C@H]1N=[N+]=N2: 38.9, +29.7
[N-]=[N+]=NC(=O)Cc1ccncc1.[N-]=[N+]=[N-] → [N-]=N/N=C(\[O-])CC1=CC=N[C@H]2N=[N+]=N[C@@H]12: 41.7, +33.1
CC(=O)N=[N+]=[N-].[CH2-]C#N → C=C1N=NN(C(C)=O)[N-]1: 36.2, -14.2
C=C[O-].CC(=O)N=[N+]=[N-] → CC(=O)N1N=NCC1[O-]: 10.2, -21.6